Computed activation energies (gas phase, electronic energies; relative to the pair in contact; ±3 kJ/mol)

C=[N+]([O-])[O-:2].O=C(F)C[SH:1] → C=[N+]([O-])[OH:2].O=C(F)C[S-:1] (hydrogen transfer between molecules): broken S1–H3; formed H3–O2; activation energy 21 kJ/mol

C=[N+]([O-])[O-:2].O=C(F)[CH2:1]S → C=[N+]([O-])[OH:2].[O-]/C(F)=[CH:1]\S (hydrogen transfer between molecules): broken C1–H3; formed H3–O2; activation energy 53 kJ/mol

C=[N+]([O-])[O-:4].O=[C:2](F)[CH2:1][SH:3] → C=[N+]([O-])[O:4][CH2:1][C:2]([O-])(F)[SH:3] (two become one): broken C1–S3; formed C1–O4, C2–S3; activation energy 131 kJ/mol

C=[N+]([O-])[O-:4].O=[C:2]([CH2:1]S)[F:3] → C=[N+]([O-])[O:4][CH2:1]S.[F-:3].[O+]#[C-:2] (loss of fluoride): broken C1–C2, C2–F3; formed C1–O4; activation energy 273 kJ/mol

C=[N+:3]([O-:4])[O-:5].O=[C:1](F)C[SH:2] → C=[N:3][O:4][C:1]([O-])(F)C[SH:2]=[O:5] (two become one): broken N3–O5; formed C1–O4, S2–O5; activation energy 274 kJ/mol